Calculated relative energies of isomers, kcal/mol (gas phase, no zero-point energy; best shapes found)

O=C(S)C1(Cl)CCCO1  0.0
C=CCC(O)(S)C(=O)Cl  10.1 ± 0.6
C=CCO/C(Cl)=C(\O)S  39.2 ± 0.6

COC1=CCB(C)C(O)=C1F  0.0
COC1=C(F)C(=O)B(C)CC1  4.2 ± 0.8
CO/C(=C\F)C/C=[B-](/C)C#[O+]  27.8 ± 0.8
C=C/C(OC)=C(/F)C(=O)BC  33.0 ± 0.8
C[OH+]C1=CCB(C)C([O-])=C1F  71.1 ± 0.8

C[C@]1(F)CC(=O)C[C@H](C=N)C1  0.0
CC(=O)CC(C)(F)/C=C/C=N  17.3 ± 0.8
C=C1C[C@](C)(F)C[C@@H](C=N)O1  18.6 ± 0.8
C=C1CC(C)(F)C/C(=C\N)O1  21.2 ± 0.8
C=C(F)CC(=C)OC(C)C=N  41.3 ± 0.8
C[C@]1(F)C[C@H]2CN=C[C@H](C1)O2  57.5 ± 0.8

C=C([O-])/C=C/CCC  0.0
C/C([O-])=C\C1CCC1  9.9 ± 0.3
[CH2-]/C(O)=C\C1CCC1  36.8 ± 0.3
C/C(O)=[C-]\C1CCC1  47.4 ± 0.3

[O-]/C(=C\CCO)CO  0.0
OC[CH-]/C=C(\O)CO  39.4 ± 0.3
O[CH-]/C(O)=C/CCO  44.8 ± 0.3

CCCC1=CC(=S)OC1  0.0
CCCC(=C=C=S)CO  38.5 ± 0.6
CCC/C(C#CS)=C\O  39.0 ± 0.6
CCCC1(C=C=S)CO1  41.9 ± 0.6